[R]C=O with vinyl alcohol (addition): calculated barriers for 7 substituents R (electronic energies, gas phase; relative to separate molecules; lowest routes found; from a machine-learned potential, ±0.5 kcal/mol)

R = amino: C=CO.NC=O → C=COC(N)O

barrier, kcal/mol
C=CO.O=CCCO → C=COC(O)CCO: 39
C=CO.O=CCl → C=COC(O)Cl: 39
C=CO.NC=O → C=COC(N)O: 31
C=CO.CC(C)C=O → C=COC(O)C(C)C: 34
C=CO.COCC=O → C=COC(O)COC: 38
C=CO.CC(C)(C)C=O → C=COC(O)C(C)(C)C: 35
C=CO.O=CBr → C=COC(O)Br: 41